Calculated reaction path (gas phase, electronic energies; ±0.7 kcal/mol)

[O-]/C(ON=S)=C1/C2=N[NH+]21 → N#CC(=N)C(=O)ON=S

Reactant (Å):
O 1.74 -0.09 0.11
C 0.60 -0.22 -0.25
O -0.00 -1.40 -0.64
N 0.85 -2.51 -0.45
S 0.17 -3.84 -0.91
C -0.34 0.87 -0.43
C -1.48 1.15 0.31
N -1.65 2.30 0.80
N -0.14 2.12 0.39
H 0.35 1.89 1.26

Transition state (Å), 1.1 kcal/mol above it:
O 1.68 -0.11 0.24
C 0.58 -0.21 -0.23
O -0.03 -1.39 -0.62
N 0.80 -2.51 -0.39
S 0.09 -3.83 -0.81
C -0.29 0.91 -0.54
C -1.40 1.20 0.24
N -1.75 2.16 0.92
N -0.04 2.17 0.26
H 0.47 1.88 1.11

Product (Å), at -112.5 kcal/mol:
O 1.86 -0.20 0.03
C 0.67 -0.14 0.02
O -0.21 -1.17 0.02
N 0.47 -2.46 0.04
S -0.56 -3.62 0.03
C -0.07 1.18 0.01
C -1.52 1.17 0.01
N -2.67 1.13 0.01
N 0.56 2.29 0.01
H 1.56 2.08 0.01

Changing bonds at start, saddle and product (Å; atoms numbered as listed): C7–N9 1.66, 1.67, 2.36; N8–N9 1.58, 1.83, 3.43